Computed reactions and their energies (gas phase, no zero-point energy; relative to separate molecules; ±0.8 kcal/mol)

**C#CC1(F)CN1.C=C(N)C=O**

| product | reaction energy (kcal/mol) |
|---|---|
| C=C(CC(=N)C=O)C1(F)CN1 | -39.7 |